Loss of water: 19 computed examples (electronic energies, gas phase; reactants and products apart; closed-shell steps only; machine-learned potential)

(barrier, reaction energy; kcal/mol)
CP(C)C(=N)CNO | CP(C)C(=N)C=N.O | 57.3 ± 0.6 | -24.9 ± 0.6
C=C(O)C(C)=C(C)C | C#CC(C)=C(C)C.O | 80.8 ± 0.3 | +25.6 ± 0.3
CC(O)C1=CCOCC1 | C=CC1=CCOCC1.O | 72.9 ± 0.4 | +10.8 ± 0.4
CCO.O=C(O)[SiH2]Cl | CCO[SiH2]Cl.O.[C-]#[O+] | 19.1 ± 0.6 | -21.4 ± 0.6
CO[C@@](N)(O)O[C@H](N)O | COC(N)(O)OC=N.O | 54.1 ± 0.6 | +11.4 ± 0.6
CC[C@@](C)(SS)[C@@H](Cl)CO | C=C(Cl)C(C)(CC)SS.O | 79.3 ± 0.7 | +12.6 ± 0.7
C[C@@H]1CSC[C@@H](CO)N1C | C=C1CSCC(C)N1C.O | 72.0 ± 0.7 | +4.0 ± 0.7
C[C@@]1(O)[C@H](N)[C@@H](PS)[C@@H]1S | C=C1[C@@H](S)[C@H](PS)[C@H]1N.O | 74.7 ± 0.7 | +21.5 ± 0.7
OC1(O)OCNO1 | O.O=C1OCNO1 | 41.9 ± 0.5 | -0.3 ± 0.5
CC(=N)[C@@](C)(F)[C@@H](N)[C@H](N)O | CC(=N)[C@@](C)(F)[C@@H](N)C=N.O | 58.6 ± 0.8 | +15.4 ± 0.8
C=C[C@@](N)(O)[C@H](O)CC | C=CC(=N)C(O)CC.O | 57.6 ± 0.6 | +8.2 ± 0.6
CC(=S)[C@@H]1[SiH2]N1[C@@H](C)O | C=CN1[SiH2]C1C(C)=S.O | 61.1 ± 0.6 | +14.9 ± 0.6
O/C=C1/CC=CC1O | O.O/C=C1\C=C=CC1 | 92.1 ± 0.3 | +74.8 ± 2.0
CNC(N)(O)OC | CNC(=N)OC.O | 48.7 ± 0.5 | +2.1 ± 0.5
CCC(=O)C(O)(F)S | CCC(=O)C(F)=S.O | 37.6 ± 0.6 | +16.1 ± 0.6
C[C@@]1(N)C[C@]2(N[C@@H]2O)[SiH2]1 | C[C@@]1(N)C[C@@]2(C=N2)[SiH2]1.O | 66.2 ± 0.7 | +23.7 ± 0.6
C/C=C\CC(=O)O | O.O=C1CC=CC1 | 81.4 ± 0.3 | +14.5 ± 0.3
CC(C)C(P)NO | CC(C)C(=N)P.O | 59.6 ± 0.5 | -26.6 ± 0.5
CCN1CC(O)(Cl)C1 | CCN1C=C(Cl)C1.O | 83.2 ± 0.6 | +21.1 ± 0.6